Computed barriers and reaction energies (gas phase, electronic energies; products apart; machine-learned potential, ±3 kJ/mol)

CC#C/C(=N/CC)[SiH2:1][CH2:2][F:3]>>CC#C/C(=N/CC)[SiH:1]([CH3:2])[F:3]
broken Si1–H4, C2–F3; formed Si1–F3, C2–H4
barrier 217 kJ/mol; reaction energy -262 kJ/mol

C[C:1]#C/C(=N/[CH2:2]C)[SiH2]CF>>C[CH:1]=C=C(/N=[CH:2]/C)[SiH2]CF
broken C2–H3; formed C1–H3
barrier 320 kJ/mol; reaction energy -23 kJ/mol

CC/N=[C:2](/C#C[CH3:1])[SiH2:3]CF>>CCN=[C:2]=C=C=[CH2:1].FC[SiH3:3]
broken C1–H4, C2–Si3; formed Si3–H4
barrier 339 kJ/mol; reaction energy +175 kJ/mol